Calculated reaction path (gas phase, no zero-point energy; machine-learned potential, ±1.1 kJ/mol)

C=C=C.CC#[O+] → C=C=[O+]C(=C)C (addition)

13
reactant, positions in Å
C -1.676 -0.100 -0.608
C -0.650 -0.866 -0.898
C 0.358 -1.643 -1.195
H -2.374 -0.378 0.172
H -1.901 0.773 -1.207
H 1.339 -1.514 -0.755
H 0.237 -2.455 -1.898
C 1.012 1.332 0.745
C 0.252 0.372 1.505
O -0.229 -0.323 2.233
H 0.370 2.193 0.556
H 1.309 0.869 -0.195
H 1.874 1.610 1.355

13
transition state, 98 kJ/mol above the reactant
C -1.919 -1.404 0.392
C -0.755 -1.305 -0.132
C 0.491 -1.112 -0.676
H -2.453 -2.348 0.317
H -2.386 -0.574 0.910
H 1.305 -1.632 -0.176
H 0.528 -1.109 -1.763
C 1.286 1.760 -0.120
C 0.302 1.868 0.771
O -0.590 1.795 1.490
H 1.140 2.256 -1.070
H 0.676 0.043 -0.397
H 2.288 1.633 0.265

13
product, +25 kJ/mol relative to the reactant
C -2.058 -0.853 0.470
C -0.841 -0.529 0.083
C 0.162 -1.114 -0.823
H -2.504 -1.750 0.073
H -2.614 -0.248 1.170
H 1.080 -1.369 -0.294
H -0.259 -2.027 -1.236
C 1.782 1.888 0.311
C 0.673 1.270 0.508
O -0.393 0.753 0.742
H 1.840 2.635 -0.472
H 0.402 -0.442 -1.647
H 2.641 1.658 0.928

Changing bonds at start, saddle and product (Å; atoms numbered as listed): C8–H12 1.09, 1.84, 3.34; C2–O10 3.21, 3.50, 1.51; C3–H12 2.87, 1.20, 1.09